Calculated reactions, lowest barriers found (gas phase, electronic energies; products apart; from a machine-learned potential)

CCC1=C2[C@H](Cl)O[C@H]2C1
  CCC1=C(C=O)C(Cl)C1   reaction energy -215 ± 3 kJ/mol, barrier 96 ± 3 kJ/mol
  C=C(CC)C1=COC1Cl   reaction energy -141 ± 3 kJ/mol, barrier 97 ± 3 kJ/mol  (ring opening)
  CCC(=C=CCl)CC=O   reaction energy -167 ± 3 kJ/mol, barrier 152 ± 9 kJ/mol
  C=C(CC)/C(C=O)=C/Cl   reaction energy -226 ± 3 kJ/mol, barrier 152 ± 9 kJ/mol
  CC[C@@]12C[C@@H]1OC=C2Cl   reaction energy -193 ± 3 kJ/mol, barrier 170 ± 3 kJ/mol
  CCC1=C(C(O)Cl)C=C1   reaction energy -25 ± 3 kJ/mol, barrier 258 ± 3 kJ/mol

* * *

C[C@]1(CN)OC[C@]1(Cl)CN=S
  C[C@@]12CNSNC[C@@]1(Cl)CO2   reaction energy -90 ± 9 kJ/mol, barrier 147 ± 9 kJ/mol
  CC1(CN)OC/C1=C/N=S.Cl   reaction energy 47 ± 9 kJ/mol, barrier 233 ± 9 kJ/mol  (loss of hydrogen chloride)
  C/C(CN)=C(/Cl)CN=S.C=O   reaction energy 67 ± 9 kJ/mol, barrier 266 ± 9 kJ/mol  (retro-[2+2] cycloaddition)
  C=C(CN)C(Cl)(CO)CN=S   reaction energy -10 ± 9 kJ/mol, barrier 267 ± 9 kJ/mol
  C=C(Cl)CN=S.CC(=O)CN   reaction energy 20 ± 9 kJ/mol, barrier 282 ± 9 kJ/mol  (retro-[2+2] cycloaddition)